Calculated reactions, lowest barriers found (gas phase, electronic energies; from a machine-learned potential, ±1.2 kJ/mol)

reaction, reaction energy, barrier (kJ/mol)
C=CN=N>>C1=NNC1,40,200